Loss of chloride, calculated reaction energy and barrier (gas phase, no zero-point energy; products in contact; closed-shell steps only; machine-learned potential, ±0.6 kcal/mol)

reaction energy, barrier in kcal/mol
CN=C=C(C)N(Cl)NC | CN=[N+]=C(C)/C=N/C.[Cl-] | -3.7 | 34.9
C=C(S)C(O)(Cl)C(C)(C)OC | COC(C)(C)C(=O)C(C)=[SH+].[Cl-] | 35.4 | 50.7
N[C@H]1C[C@H](Cl)[C@@H]1O | [Cl-].[NH3+]C1CC=C1O | 4.0 | 67.8
CC1=C(Cl)CCCN1 | CC1=[NH+]C[C@H]2C[C@@H]12.[Cl-] | 10.9 | 85.3